Isomers by computed energy, kJ/mol (gas phase, no zero-point energy; best shapes found; machine-learned potential)

OC(F)C(F)=P < F[C@@H]1O[C@@]1(F)P < F/C=[O+]\[C-](F)P
0, 56 ± 2, 264 ± 2

C=C(C)N=C(C)C < C=C=NC(C)(C)C < C#CNC(C)(C)C < CC1(C)CC2CN21
0, 41 ± 2, 103 ± 2, 106 ± 2

O[C@@H]1CCN[C@H]1F < C[C@H]1OCN[C@H]1F < CC(O)/C=N/CF < C=N[C@@H](F)[C@@H](C)O
0, 30 ± 2, 50 ± 2, 57 ± 2

C=C1COCCC1C#N < N#CC1C=COCCC1 < C=CCOC/C=C\C#N < C=CCO/C=C/C=C=N
0, 7 ± 3, 93 ± 3, 179 ± 3

CC/C(CN)=C1\SN=C1C < CCC(=C=C(C)N=S)CN < CC/C(CN)=C1C(C)=[N+]\1[S-]
0, 120 ± 9, 176 ± 9

C=CSBC(C)CC < CC[BH-]1[S+]=CCC1C < C=C[S+]1[BH-](CC)C1C < C=C[BH-](CC)/[S+]=C\C
0, 41 ± 2, 73 ± 2, 132 ± 2

CC(Br)C(=O)O < CC(O)C(=O)Br < C/C(O)=C(\O)Br < C[C@@H]1O[C@@]1(O)Br
0, 54 ± 2, 119 ± 2, 160 ± 2

C#CC(=C)CN < C#C/C(C)=N/C < C#CC1(C)CN1 < C=C1N2CC12C < C#C[C-](C)[NH+]=C
0, 6 ± 2, 43 ± 2, 73 ± 2, 98 ± 2

C=C(S)CC[Si@@H](F)[C@H](C)CC < CCC(C)(F)[SiH2]CCC(C)=S < CC/C(S)=C\[SiH2]C(C)(F)CC < C=C(S)CC[SiH2]C(C)(F)CC
0, 200 ± 3, 204 ± 3, 221 ± 3

O=C1COCCC1CF < C=C(O)C(CF)CC=O < OC1=COCCC1CF < C=CC(CF)C(=O)CO < O=CCOC/C=C/CF
0, 22 ± 3, 31 ± 3, 33 ± 3, 110 ± 3